Easiest reactions found, calculated (electronic energies, gas phase; reactants and products apart; from a machine-learned potential)

From C=C=CN1CN1
1. C=C/C=N\C=N; barrier 28.4 ± 2.1 kcal/mol   reaction energy -55.7 ± 0.4 kcal/mol
2. C=C=C[N-][NH+]=C; barrier 35.1 ± 0.4 kcal/mol   reaction energy -0.4 ± 0.4 kcal/mol
3. C=C[CH-][N+]1=NC1; barrier 37.6 ± 0.4 kcal/mol   reaction energy -1.9 ± 0.4 kcal/mol
4. C#CC.C1N=N1; barrier 38.4 ± 0.4 kcal/mol   reaction energy 7.9 ± 0.4 kcal/mol
5. C#C/C=N/CN; barrier 56.3 ± 0.4 kcal/mol   reaction energy -33.2 ± 0.4 kcal/mol
6. C#CC.C1=NN1; barrier 61.6 ± 0.4 kcal/mol   reaction energy 28.4 ± 0.4 kcal/mol

From FC1(F)C2=CC21.S=C1CCC=N1
1. FC1(F)C=C[C@@]12[C@@H]1CCC(=S)N12; barrier -0.2 ± 0.8 kcal/mol   reaction energy -59.7 ± 0.8 kcal/mol
2. FC1(F)C=C[C@@H]1[C@@H]1CC=NC1=S; barrier 8.1 ± 0.8 kcal/mol   reaction energy -79.9 ± 0.8 kcal/mol
3. FC1(F)C=CC1SC1=NC=CC1; barrier 14.1 ± 0.9 kcal/mol   reaction energy -75.8 ± 0.8 kcal/mol
4. FC1(F)C=C[C@@H]1[C@H]1CC=NC1=S; barrier 24.4 ± 0.9 kcal/mol   reaction energy -79.5 ± 0.8 kcal/mol

From O=CCN=C=S.c1c[nH]cn1
1. O=CCN1C(=S)[C@@H]2N=C[C@H]1N2; barrier 35.5 ± 0.8 kcal/mol   reaction energy 13.0 ± 0.8 kcal/mol
2. O[C@@H](CN=C=S)[C@@H]1C=NC=N1; barrier 37.7 ± 0.8 kcal/mol   reaction energy -2.9 ± 0.8 kcal/mol
3. O[C@@H](CN=C=S)[C@H]1C=NC=N1; barrier 38.2 ± 0.8 kcal/mol   reaction energy -1.6 ± 0.8 kcal/mol
4. O=C/C=N/C(=S)C1CN=CN1; barrier 44.0 ± 0.8 kcal/mol   reaction energy 9.4 ± 0.8 kcal/mol

From CNC.S=C=NCC1CC1
1. C[NH+](C)/C([S-])=N/CC1CC1; barrier 8.1 ± 0.7 kcal/mol   reaction energy -2.3 ± 0.7 kcal/mol
2. C=NC.S/C=N/CC1CC1; barrier 37.6 ± 0.7 kcal/mol   reaction energy 17.2 ± 0.7 kcal/mol

From C#N.FC(F)(F)CN=C=S
1. N=CC(=S)/N=C\C(F)(F)F; barrier 47.1 ± 0.7 kcal/mol   reaction energy 11.9 ± 0.7 kcal/mol
2. N=CC(=S)/N=C/C(F)(F)F; barrier 47.3 ± 0.7 kcal/mol   reaction energy 10.4 ± 0.7 kcal/mol
3. C=NC(=S)/N=C\C(F)(F)F; barrier 54.1 ± 0.7 kcal/mol   reaction energy 15.8 ± 0.7 kcal/mol
4. C=NC(=S)/N=C/C(F)(F)F; barrier 54.8 ± 0.7 kcal/mol   reaction energy 13.4 ± 0.7 kcal/mol
5. N=CN1C(=S)C1C(F)(F)F; barrier 60.1 ± 0.7 kcal/mol   reaction energy 24.5 ± 0.7 kcal/mol

From O.S=C=NCCCl
1. O/C(S)=N\CCCl; barrier 38.6 ± 0.5 kcal/mol   reaction energy -1.1 ± 0.5 kcal/mol
2. OC(=S)NCCCl; barrier 39.8 ± 0.5 kcal/mol   reaction energy -19.5 ± 0.5 kcal/mol